Lowest calculated barriers found (gas phase, electronic energies; products apart)

{"reactant": "O=C(/C=C/C(O)F)CCl", "reactions_kj_mol": [{"product": "F.O=C/C=C/C(=O)CCl", "barrier": 188, "reaction_energy": 36, "error": 3, "type": "loss of hydrogen fluoride"}, {"product": "O[C@@H](F)[C@H]1C=C(CCl)O1", "barrier": 213, "reaction_energy": 99, "error": 3, "type": "ring closure (ring of 4)"}, {"product": "F.O=C(C=C=CO)CCl", "barrier": 288, "reaction_energy": 130, "error": 3, "type": "loss of hydrogen fluoride"}, {"product": "O/C(F)=C/C=C(\\O)CCl", "barrier": 290, "reaction_energy": 18, "error": 3, "type": "[1,5] hydrogen shift"}, {"product": "C=CC(=O)CCl.O=CF", "barrier": 306, "reaction_energy": 34, "error": 9}, {"product": "O=C(CCl)C[C@@H]1O[C@H]1F", "barrier": 308, "reaction_energy": 62, "error": 3}]}